Isomers, calculated energies in kcal/mol (electronic energies, gas phase; best shapes found; from a machine-learned potential)

CCC(=O)CS < CCC(S)C=O < CCC(=S)OC < CCC(=S)CO < C/C=C(\S)CO < CCC1(S)CO1
0, 5 ± 1, 6 ± 1, 10 ± 1, 13 ± 1, 26 ± 1

CN=C=C=[N+]=C=C[O-] < CN=C=C=NC#CO < CN=C=C1N=C=C1O
0, 18 ± 1, 74 ± 2

CC12CP1CC2=S < CC1(C=C=S)CP1 < CC1(C2=CS2)CP1
0, 20 ± 1, 46 ± 1

CC[C@H]1C[C@H](S)CS1 < CC[C@H]1CC[C@H](S)S1 < CCC(CC)SC=S < CCC(S)C/C=C\S ≈ CCC(S)CCC=S ≈ CCC(S)C/C=C/S < CCC1CC[CH-][SH+]S1
0, 1 ± 1, 13 ± 1, 19 ± 1, 19 ± 1, 19 ± 1, 54 ± 1

C=C/C(O)=C/C=S < C=CC(=O)/C=C/S < CC1C(=O)CC1=S < C=CC(=O)CC=S < C=CSCC=C=O < C1=C2CC(O2)SC1
0, 6 ± 1, 7 ± 1, 9 ± 1, 16 ± 1, 65 ± 1

C/C(=C/N(C)C)CC(=O)O < C=C(CC(=O)O)CN(C)C < CN(C)[C@H]1C[C@H]1CC(=O)O
0, 2 ± 1, 8 ± 1